Computed reactions, easiest found (gas phase, no zero-point energy; products apart; closed-shell steps only; machine-learned potential, ±0.7 kcal/mol)

Reactions of C=CCC(C)OS(C)(=O)=O
  C=C/C=C\C.CS(=O)(=O)O   barrier 42 kcal/mol, reaction energy 15 kcal/mol
  C=CCC=C.CS(=O)(=O)O   barrier 43 kcal/mol, reaction energy 20 kcal/mol
  C=C/C=C/C.CS(=O)(=O)O   barrier 50 kcal/mol, reaction energy 14 kcal/mol
  C=CC.C=COS(C)(=O)=O   barrier 64 kcal/mol, reaction energy 29 kcal/mol
  C=CCC(C)OS(=C)(=O)O   barrier 70 kcal/mol, reaction energy 49 kcal/mol
  C=S1(=O)OCCCC(C)O1   barrier 75 kcal/mol, reaction energy 39 kcal/mol
  CC1CCCCS(=O)(=O)O1   barrier 92 kcal/mol, reaction energy -18 kcal/mol

Reactions of C/C=C(\N)C(=O)CCOC
  C/C=C1\NC1(O)CCOC   barrier 65 kcal/mol, reaction energy 36 kcal/mol
  CCC(=N)C(=O)CCOC   barrier 82 kcal/mol, reaction energy 2 kcal/mol

Reactions of ONC#COCS
  C=S.[O-]C=C=[NH+]O   barrier 21 kcal/mol, reaction energy 6 kcal/mol
  C=S.O=C=CNO   barrier 23 kcal/mol, reaction energy -13 kcal/mol
  C=S.N=C=C=O.O   barrier 36 kcal/mol, reaction energy -18 kcal/mol
  N=C=C(O)OCS   barrier 41 kcal/mol, reaction energy -51 kcal/mol
  C=S.OC#CNO   barrier 50 kcal/mol, reaction energy 18 kcal/mol